Computed activation energies (electronic energies, gas phase; relative to separate molecules; closed-shell steps only; machine-learned potential)

{"reactant": "CC(=S)C1CO1.CC/C(Br)=N\\C", "reactions_kcal_mol": [{"product": "C=C(S[C@](Br)(CC)NC)[C@@H]1CO1", "barrier": 19.6, "error": 0.8, "type": "addition"}, {"product": "CCC(Br)(NC)S/C(C)=C1\\CO1", "barrier": 28.7, "error": 0.8, "type": "addition"}]}

* * *

{"reactant": "SNCC1=CCN[C]1", "reactions_kcal_mol": [{"product": "C1=C2CNSC2NC1", "barrier": 9.6, "error": 0.6}, {"product": "C=CC(=C=N)CNS", "barrier": 33.4, "error": 0.6, "type": "ring opening"}, {"product": "SNCC1=CCN=C1", "barrier": 47.6, "error": 0.6, "type": "[1,2] hydrogen shift"}]}

* * *

{"reactant": "CC[C@H](CN)O[C@@H](C)C#N", "reactions_kcal_mol": [{"product": "CC[C@H](C=N)O[C@@H](C)C=N", "barrier": 60.8, "error": 0.7}, {"product": "CC(O)C#N.CC/C=C/N", "barrier": 65.5, "error": 0.7}, {"product": "C=CC#N.CCC(O)CN", "barrier": 69.8, "error": 0.7}, {"product": "CC(O)C#N.CC/C=C\\N", "barrier": 70.2, "error": 0.7}, {"product": "CC[C@H]1O[C@@H](C)C(=N)[C@@H]1N", "barrier": 87.9, "error": 2.1}]}

* * *

{"reactant": "B/C(C)=C(/C)F", "reactions_kcal_mol": [{"product": "BF.CC#CC", "barrier": 22.9, "error": 0.4}, {"product": "BC(C)=C=C.F", "barrier": 73.9, "error": 0.4, "type": "loss of hydrogen fluoride"}]}

* * *

{"reactant": "C=CCC(C)(O)N(S)PO", "reactions_kcal_mol": [{"product": "C[C@H]1C[C@@](C)(O)N(S)P1O", "barrier": 35.4, "error": 0.7}, {"product": "CC1(O)CCCP(O)N1S", "barrier": 43.3, "error": 0.7}, {"product": "C[C@H]1C[C@@](C)(O)N(PO)S1", "barrier": 48.3, "error": 0.7}, {"product": "C=CCC(C)=O.OPNS", "barrier": 49.7, "error": 0.7}, {"product": "C=CC.CC(=O)N(S)PO", "barrier": 77.5, "error": 0.7, "type": "loss of propene"}]}

* * *

{"reactant": "COCC1(C(=O)O)CO1", "reactions_kcal_mol": [{"product": "COCC(C=O)C(=O)O", "barrier": 58.0, "error": 2.0}, {"product": "CO/C=C(\\CO)C(=O)O", "barrier": 66.8, "error": 0.4}, {"product": "CO/C=C(/CO)C(=O)O", "barrier": 67.7, "error": 0.4}, {"product": "COCC1CO1.O=C=O", "barrier": 76.1, "error": 0.4, "type": "loss of carbon dioxide"}, {"product": "COC1(C(=O)O)COC1", "barrier": 78.3, "error": 0.4}, {"product": "O.O=C1COCC12CO2", "barrier": 86.5, "error": 0.4, "type": "loss of water"}]}

* * *

{"reactant": "C[SiH2]/C=N/P.FC1=C2OC2=CO1", "reactions_kcal_mol": [{"product": "C[SiH2][C@H](N=P)[C@@H]1OC(F)=C2O[C@H]21", "barrier": 10.5, "error": 0.8, "type": "addition"}]}

* * *

{"reactant": "C=C(CC)C(=O)C#CO", "reactions_kcal_mol": [{"product": "C=C(CC)C(O)=C=C=O", "barrier": 33.3, "error": 0.4, "type": "[1,5] hydrogen shift"}, {"product": "C=C(CC)C(=O)C=C=O", "barrier": 60.7, "error": 0.4}, {"product": "C#CCC.O=C=C=CO", "barrier": 61.7, "error": 0.4}]}

* * *

{"reactant": "C=C1CC(F)O1.Cl[C@H]1[C@@H]2CNN12", "reactions_kcal_mol": [{"product": "C=C(O[C@@H](C)F)N1C[C@H]2[C@H](Cl)N21", "barrier": 63.3, "error": 0.8}]}

* * *

{"reactant": "C=CCCC(O)(F)OPC", "reactions_kcal_mol": [{"product": "C=CCCC(=O)OPC.F", "barrier": 34.5, "error": 0.7, "type": "loss of hydrogen fluoride"}, {"product": "C=CCCC(=O)F.CPO", "barrier": 46.0, "error": 0.7}, {"product": "CPO[C@]1(F)CC[C@H](C)O1", "barrier": 61.9, "error": 0.7}, {"product": "C=CC/C=C(\\O)F.CPO", "barrier": 74.1, "error": 0.7}, {"product": "C=CCC.CPOC(=O)F", "barrier": 88.2, "error": 0.7}]}

* * *

{"reactant": "C=NC(C#CN=S)CO", "reactions_kcal_mol": [{"product": "C=N[C@H]1[C@@H](O)[C@@H]1C#[N+][S-]", "barrier": 35.7, "error": 2.1}, {"product": "C#N.OCC=C=CN=S", "barrier": 38.1, "error": 2.1, "type": "loss of hydrogen cyanide"}, {"product": "OCC1C=C=NSC=N1", "barrier": 49.0, "error": 2.1}, {"product": "C/N=C\\C#CN=S.C=O", "barrier": 49.3, "error": 2.1, "type": "loss of formaldehyde"}]}

* * *

{"reactant": "CSC1(SC)[C@@H](C)[C@H]1O", "reactions_kcal_mol": [{"product": "CCC(C=O)(SC)SC", "barrier": 74.3, "error": 0.6}, {"product": "CS.CSC1=C(C)C1O", "barrier": 75.7, "error": 2.1, "type": "loss of methanethiol"}]}